Calculated reactions (gas phase, no zero-point energy; relative to separate molecules; ±2 kcal/mol)

{"reactant": "CC(=O)OC(=O)Cc1ccco1.O=[O+][O-]", "reactions_kcal_mol": [{"product": "CC(=O)OC(=O)/C=C1/C=CC(OOO)O1", "barrier": 20.9, "type": "addition"}]}